CC(=O)OCS with 9 partners: lowest calculated barriers found (gas phase, no zero-point energy; reactants and products apart; ±0.7 kcal/mol)

nitrone: CC(=O)OCSCN(C)O, barrier 12.6 kcal/mol, ΔE -18.9 kcal/mol
hydrogen bromide: CC(O)(Br)OCS, barrier 19.0 kcal/mol, ΔE 5.7 kcal/mol
hydrogen chloride: CC(O)(Cl)OCS, barrier 24.4 kcal/mol, ΔE 7.6 kcal/mol
vinyl alcohol: C=S.CC(=O)O.CC=O, barrier 24.6 kcal/mol, ΔE 8.6 kcal/mol
phenol: C[C@](O)(OCS)[C@H]1C=CC=CC1=O, barrier 35.7 kcal/mol, ΔE 19.2 kcal/mol
1,3-butadiene: CC1(OCS)CC=CCO1, barrier 40.1 kcal/mol, ΔE -6.9 kcal/mol
aniline: CC(=O)OCSC1(N)C=CC=CC1, barrier 41.2 kcal/mol, ΔE 15.2 kcal/mol
furan: C[C@]1(OCS)O[C@H]2C=C[C@@H]1O2, barrier 41.5 kcal/mol, ΔE 22.9 kcal/mol
silane: CC(O[SiH3])OCS, barrier 42.0 kcal/mol, ΔE -24.0 kcal/mol